Loss of ammonia, calculated (gas phase, no zero-point energy; products apart; closed-shell steps only; from a machine-learned potential, ±0.6 kcal/mol)

(barrier, reaction energy; kcal/mol)
COCCC(C)(C)C(N)CN → C=C(N)C(C)(C)CCOC.N: 76.4, 8.2
C[C@@H](S)[C@](C)(N)CO → C=C(CO)C(C)S.N: 76.5, 19.6
CCN(N)CNC(F)Cl → CC/N=C/NC(F)Cl.N: 70.3, -18.3
C=C(C)C1=NSNC1(N)O → C=C(C)c1ns[nH]c1=O.N: 35.0, -6.7
C=C1C[C@@H]1C(=O)[C@@](N)(O)OC → C=C1CC1C(=O)C(=O)OC.N: 36.3, 2.2
C=C(C(=N)SC)C(N)O → C=C(C=O)C(=N)SC.N: 39.0, 9.3
C=C(OC)/C(O)=C(\OC)SN → C=C(OC)C(=O)C(=S)OC.N: 23.7, -12.6
C=C(N)/C(C)=C\NC → C=C=C(C)/C=N/C.N: 50.4, 28.3
C/C(CCN)=N/N → CC1(N=N)CC1.N: 71.3, 30.5
CC(C)C1(N)CN1 → CC(C)C1=NC1.N: 59.2, 21.9